[R]C=CNCC=C ([3,3] sigmatropic shift): calculated barriers for 36 substituents R (electronic energies, gas phase; lowest routes found; machine-learned potential, ±0.6 kcal/mol)

R = methylsulfinyl: C=CCN/C=C/S(C)=O → C=CCC(C=N)S(C)=O

barrier, reaction energy (kcal/mol)
methoxy: 32, -10
hydroxy: 32, -14
dimethylamino: 33, -6
methyl: 34, -8
methylthio: 35, -8
tert-butyl: 35, -5
fluoro: 36, -12
H: 36, -7
hydroxymethyl: 36, -6
isopropyl: 36, -6
chloromethyl: 36, -7
cyanomethyl: 36, -7
oxiranyl: 37, -7
ethyl: 37, -7
trimethylsilyl: 37, -5
carboxymethyl: 38, -8
cyclopropyl: 38, -7
silyl: 38, -2
difluoromethyl: 38, -5
4-fluorophenyl: 39, -3
methoxycarbonyl: 39, 0
aminomethyl: 40, -9
acetoxy: 40, -12
methoxymethyl: 40, -8
amino: 40, -8
dihydroxyboryl: 41, -1
2-furyl: 41, -3
dimethylphosphino: 43, -5
carboxy: 43, +1
2-hydroxyethyl: 43, -6
cyano: 43, 0
acetyl: 43, 0
2-oxopropyl: 43, -9
formyl: 45, +3
methylsulfonyl: 46, -2
methylsulfinyl: 46, -6